Computed reactions, easiest found (gas phase, no zero-point energy; reactants and products apart; closed-shell steps only; from a machine-learned potential)

reaction, barrier, reaction energy (kcal/mol)
C/C(=C/P(C)C)CF >> C.C/P=C/C(C)=C/F  73.9 ± 0.6  +20.2 ± 0.6
C/C(=C/P(C)C)CF >> C.C=C(/C=P/C)CF  92.0 ± 0.6  +24.6 ± 0.6
C/C=C/C.C=P(C)(C)C >> C=CC(C)P(C)(C)(C)C  31.6 ± 0.6  +7.7 ± 0.6
C/C=C/C.C=P(C)(C)C >> C/C=C/CP(C)(C)(C)C  34.3 ± 0.7  +3.5 ± 0.6
C/C=C/C.C=P(C)(C)C >> C=P(C)(C)CC(C)CC  35.0 ± 0.7  -19.7 ± 0.6
C/C=C/C.C=P(C)(C)C >> C=CC(C)C[PH](C)(C)C  44.0 ± 0.7  +8.7 ± 0.6
C/C=C/C.C=P(C)(C)C >> CC=C(C)C.CP(C)C  64.9 ± 0.7  -28.4 ± 0.6
C/C=C/C.C=P(C)(C)C >> C/C=C/P(C)(C)(C)CC  104.7 ± 0.8  +7.6 ± 0.7
C#N.C=C/C=C\C(N)=O >> N#CC/C=C\CC(N)=O  35.8 ± 0.7  -25.0 ± 0.6
C#N.C=C/C=C\C(N)=O >> C=CC(C#N)/C=C(/N)O  38.2 ± 0.6  -1.9 ± 0.6
C#N.C=C/C=C\C(N)=O >> C=C/C=C\C(=N)OC=N  45.3 ± 0.7  +7.7 ± 0.6
C#N.C=C/C=C\C(N)=O >> N#CC/C=C/CC(N)=O  62.5 ± 0.6  -26.1 ± 0.6
C#N.C=C/C=C\C(N)=O >> C=C/C=C\C(=O)NC=N  63.9 ± 0.6  -9.9 ± 0.6
CO[C@H](Cl)[C@]1([C@@H](C)N)CCS1 >> C=C([C@@H](C)N)[C@@H](Cl)OC.C=S  58.5 ± 2.1  +33.4 ± 0.8
CO[C@H](Cl)[C@]1([C@@H](C)N)CCS1 >> C=C[C@@]1([C@@H](Cl)OC)CCS1.N  76.7 ± 0.8  +18.8 ± 0.8
C=C/C=C/OC(C)=O.CN >> CC(=O)O/C=C/C(C)CN  56.2 ± 2.1  -21.7 ± 0.7
C=C/C=C/OC(C)=O.CN >> C/C=C\C(CN)OC(C)=O  56.9 ± 2.1  -24.3 ± 0.7
C=C/C=C/OC(C)=O.CN >> C.C=C/C=C/OC(=O)NC  78.7 ± 0.7  -12.4 ± 0.7
C#[N+][O-].C=C(C)C(=O)O >> CC1(C(=O)O)CC=NO1  10.2 ± 0.6  -42.9 ± 0.6
C#[N+][O-].C=C(C)C(=O)O >> C=C(C)C1(O)OC=NO1  26.9 ± 0.6  -22.1 ± 0.7
C#[N+][O-].C=C(C)C(=O)O >> CC1=C(O)OC=NOC1  37.3 ± 0.6  -1.7 ± 0.6